Calculated relative energies of isomers, kcal/mol (gas phase, electronic energies; best shapes found; ±0.6 kcal/mol)

| isomer | energy |
|---|---|
| CN1CCCCC1Cl | 0.0 |
| C/N=C/CCCCCl | 11.8 |
| C=CCCC(Cl)NC | 14.7 |

| isomer | energy |
|---|---|
| C=C/C(S)=C\C#N | 0.0 |
| C=CC(=S)CC#N | 2.4 |
| N#CC1CC=C1S | 10.2 |
| SC1=CCN=C=C1 | 47.7 |

| isomer | energy |
|---|---|
| CC(=S)C1(C)CCCO1 | 0.0 |
| C=C(S)C1(C)CCCO1 | 3.5 |
| C=CCC(C)(O)C(C)=S | 7.9 |
| C=C(CCCO)C(C)=S | 10.5 |

| isomer | energy |
|---|---|
| FC1CC/C1=N/S | 0.0 |
| C=C/C(=C/F)NS | 3.1 |
| FC1CC/C1=[NH+]\[S-] | 5.3 |
| FC1CC=C1NS | 5.6 |
| FC1CC/C1=[NH+]/[S-] | 8.5 |

| isomer | energy |
|---|---|
| C=C(/C=C(/F)C(C)=S)CCC | 0.0 |
| CCCC(C)=C=C(F)C(C)=S | 7.4 |
| C=C(S)C(F)=C=C(C)CCC | 12.3 |
| CCCC#C/C(F)=C(/C)SC | 13.1 |

| isomer | energy |
|---|---|
| C/C(CC(C)O)=N/C(=S)C#N | 0.0 |
| CC1=N[C@H](C#[N+][S-])O[C@@H](C)C1 | 18.2 |
| C/C(CC(C)O)=N/C#CN=S | 53.6 |